Hydrogen transfer between molecules: 6 computed examples (electronic energies, gas phase; relative to separate molecules; products in contact; ±2 kcal/mol)

reaction energy in kcal/mol
CC(=N)C(C)=N.O=c1ooo[nH]cc1Cl → CC(=N)C(C)=[NH2+].[O-]c1oooncc1Cl: +7
FCC(F)=C=S.N=C([SiH3])CO → FC/C(F)=C/[S-].N=C([SiH3])C=[OH+]: +11
COSC#CCl.N=NC1(F)NS1 → CO[S+]=C=CCl.[N-]=NC1(F)NS1: +15
N=N/C=N/O.SC1=CCSS1 → [NH-]N/C=N/O.[SH+]=c1ccss1: +19
C=C1C=CC=N1.CCC(C)N=S → C=C1C=CC[N-]1.CCC(C)=[N+]=S: +10
CN(/C=C\[O-])[S+]=O.FC1NC=C1Cl → CN(CC=O)[S+]=O.FC1[N-]C=C1Cl: +17